Easiest reactions found, calculated (gas phase, electronic energies; closed-shell steps only; from a machine-learned potential, ±2 kJ/mol)

{
 "reactant": "C=C(C)/N=C/N(C)N",
 "reactions_kj_mol": [
  {
   "product": "CC(C)=NC1NN1C",
   "barrier": 255,
   "reaction_energy": 55
  }
 ]
}